Computed reactions and barriers (gas phase, electronic energies; products apart)

CC(=[O:1])[NH:2]O[C:3](C#N)=[O:4]>>CC1=[N:2]O[C:3](C#N)([OH:4])[O:1]1
broken N2–H5; formed O1–C3, O4–H5
barrier 36.2 ± 0.6 kcal/mol   reaction energy 4.7 ± 0.6 kcal/mol

N#CC([O:4][NH:3][C:2](=O)[CH3:1])=[O:5]>>N#CC(=[O:4])[OH:5].O=[C:2]=[N:3][CH3:1]
broken C1–C2, N3–O4, N3–H6; formed C1–N3, O5–H6
barrier 41.1 ± 0.7 kcal/mol   reaction energy -26.4 ± 0.6 kcal/mol

CC(=[O:1])[NH:2][O:3]C(C#N)=[O:4]>>CC([O:1][O:4]C(C#N)=[O:3])=[NH:2]
broken N2–O3; formed O1–O4
barrier 64.5 ± 2.1 kcal/mol   reaction energy 34.4 ± 0.6 kcal/mol

N#C[C:3](ONC([CH3:1])=[O:2])=[O:4]>>N#C[C:3]1([OH:4])ONC(=[CH2:1])[O:2]1
broken C1–H5; formed O2–C3, O4–H5
barrier 68.1 ± 0.7 kcal/mol   reaction energy 27.5 ± 0.7 kcal/mol

N#CC(=O)O[NH:3][C:2](=O)[CH3:1]>>N#CC(=O)O[N:3]=[C:2]=O.[CH4:1]
broken C1–C2, N3–H4; formed C1–H4
barrier 79.6 ± 0.6 kcal/mol   reaction energy 27.6 ± 0.6 kcal/mol